Addition, calculated (electronic energies, gas phase; relative to separate molecules; closed-shell steps only; from a machine-learned potential)

(barrier, reaction energy; kcal/mol)
- BC.OCC1C=CCC1 → CB[C@@H]1CC[C@@H](CO)C1: -3.8 ± 0.6, -29.6 ± 0.6
- C=[N+](C)[O-].NC1C=CCC1 → CN(O)CNC1C=CCC1: 22.9 ± 0.7, -17.1 ± 0.7
- C=P.N#CC1C=CCC1 → C=P[C@@H]1CC[C@@H](C#N)C1: 32.4 ± 0.7, -26.3 ± 0.6
- C1=CC(c2cccs2)CC1.C=CO → O=CC[C@@H]1CCC[C@H]1c1cccs1: 32.8 ± 0.9, -31.5 ± 0.9
- CS(=O)(=O)C1C=CCC1.Cl → CS(=O)(=O)[C@@H]1CCC[C@H]1Cl: 38.8 ± 0.7, -17.7 ± 0.7
- C=COC.SC1C=CCC1 → COCC[C@@H]1C=CC[C@H]1S: 41.4 ± 0.7, -20.0 ± 0.7
- F.NCC1C=CCC1 → NC[C@@H]1CCC[C@@H]1F: 41.9 ± 0.6, -13.3 ± 0.6
- O=CC1C=CCC1.O=CO → O=C[C@@H]1CC=C[C@@H]1C(O)O: 43.7 ± 0.4, -2.4 ± 0.4
- CS(=O)(=O)C1C=CCC1.S → CS(=O)(=O)[C@@H]1CC[C@@H](S)C1: 45.7 ± 0.7, -19.9 ± 0.7
- C1=C[C@@H]([C@@H]2CO2)CC1.S → S[C@H]1CCC[C@@H]1[C@@H]1CO1: 46.3 ± 0.7, -19.9 ± 0.6
- CC#CC1C=CCC1.O=CO → C/C(=C\C1C=CCC1)OC=O: 49.2 ± 0.4, -24.7 ± 0.4
- BO.C=CC1C=CCC1 → BO[C@@H]1CCC[C@@H]1C=C: 49.2 ± 0.6, -14.7 ± 0.6
- CC(=O)OC1C=CCC1.S → CC(=O)O[C@@H]1CCC[C@@H]1S: 51.5 ± 0.7, -19.3 ± 0.7
- C1=CC(c2cccs2)CC1.O=CO → OCOC1C=C(c2cccs2)CC1: 51.6 ± 0.9, 4.6 ± 0.9
- CCC1C=CCC1.CCO → CCO[C@@H]1CC[C@H](CC)C1: 51.9 ± 0.4, -15.8 ± 0.4
- CP(C)C1C=CCC1.NN → CP(C)[C@@H]1CC[C@@H](NN)C1: 53.8 ± 0.7, -19.2 ± 0.7
- CC1C=CCC1.c1c[nH]cn1 → C[C@@H]1CC[C@@H]([C@H]2C=NC=N2)C1: 54.0 ± 0.8, -8.2 ± 0.8
- N.N#CCC1C=CCC1 → N#CC[C@@H]1CC[C@@H](N)C1: 55.5 ± 0.7, -14.4 ± 0.6
- O.SC1C=CCC1 → O[C@@H]1CC[C@H](S)C1: 56.1 ± 0.5, -11.9 ± 0.5
- C1=CCCC1.N → NC1CCCC1: 57.7 ± 0.4, -13.6 ± 0.4
- Cc1ccc(C2C=CCC2)cc1.F → C[C@@]1(F)C=CC([C@@H]2C=CCC2)=CC1: 59.2 ± 0.9, 17.8 ± 0.9
- C/C=C/CCO.FC1(F)NCS1 → CCC(CCO)N1CSC1(F)F: 62.4 ± 0.8, -18.8 ± 0.8
- C1=CC(c2ccncc2)CC1.O → O[C@@H]1CCC[C@@H]1c1ccncc1: 62.5 ± 0.8, -11.1 ± 0.8
- CC(=O)OC1C=CCC1.O=CO → CC(=O)O[C@@H]1C=CC[C@@H]1C(O)O: 78.5 ± 0.5, -3.2 ± 0.5
- CC(=O)C1C=CCC1.CNC → CNC[C@@H]1CC[C@H](C(C)=O)C1: 90.2 ± 0.8, -23.8 ± 0.8